[R]C1CC=CC(=O)C1 ([1,3] hydrogen shift): computed barriers for 17 substituents R (gas phase, electronic energies; closed-shell steps only; lowest routes found)

R = cyano: N#CC1CC=CC(=O)C1 → N#CC1C=C(O)C=CC1

barrier, reaction energy (kJ/mol)
- H  293 ± 1  52 ± 1
- carboxy  291 ± 2  50 ± 2
- cyclobutyl  296 ± 2  53 ± 2
- cyano  289 ± 3  49 ± 3
- mercapto  292 ± 2  44 ± 2
- trifluoromethyl  290 ± 3  49 ± 3
- 2-oxopropyl  296 ± 2  50 ± 2
- acetamido  289 ± 3  44 ± 3
- methoxy  284 ± 2  50 ± 2
- trifluoromethoxy  287 ± 4  45 ± 4
- hydroxymethyl  289 ± 2  48 ± 2
- dimethylphosphino  289 ± 3  50 ± 3
- methylthio  291 ± 3  51 ± 3
- fluoromethyl  290 ± 3  52 ± 3
- fluoro  285 ± 2  44 ± 2
- formyl  288 ± 2  51 ± 2
- methoxymethyl  292 ± 2  55 ± 2